Isomers, calculated energies in kJ/mol (gas phase, electronic energies; best shapes found; machine-learned potential, ±2 kJ/mol)

N#C/N=C/C=O < [C-]#[N+]C(O)C#N < N#CN=C=CO < N=C=NC#CO < N#C[NH+]=C=C[O-] < N=C=[N+]=C=C[O-] < N#C/N=C\[C]O
0, 45, 104, 164, 179, 223, 231

C[C@]1(N=O)C=CC=C[C@@]1(N)F < N[C@@]1(F)CC=C[C@H]2C[C@]21N=O < N[C@@]1(F)C[C@H]2C=CCC1=NO2
0, 19, 64

CC(C)CS(=O)(=O)O < CC(C)C=S(=O)(O)O < C=S(=O)(O)OC(C)C
0, 213, 224

CN=C=CN(C)C(C)=O < CC(=O)N1C[C]N(C)C1 < C=C([O-])/[N+](C)=C/C=N/C < C=C([O-])/[N+](C)=C\C=N/C
0, 17, 120, 135